Addition: 10 computed examples (gas phase, no zero-point energy; relative to separate molecules; closed-shell steps only; from a machine-learned potential, ±0.03 eV)

(reaction energy; eV)
Clc1ccc(C2CO2)cc1.[SiH4] → [SiH3][C@@H]1C=C(Cl)CC=C1[C@@H]1CO1: 0.12
C=C(O)/C=C/O.C=C=C(C)CC → C=CC(C)(CC)CC(O)=C=CO: -0.56
C1=CCC=C1.FC1CO1 → F[C@@H]1O[C@H]1[C@@H]1C=CCC1: -0.99
C#N.OCCC1CO1 → N=COCCC1CO1: -0.56
C1=CCC=C1.ClCC1CO1 → Cl[C@@H]([C@@H]1C=CCC1)[C@@H]1CO1: -0.89
C=P.c1ccc(CC2CO2)cc1 → C=P[C@@H]1C=CCC(C[C@H]2CO2)=C1: 0.28
C1=CCC=C1.N#CCC1CO1 → N#CC[C@@H]1O[C@H]1[C@@H]1C=CCC1: -0.99
CS.c1ccc(C2CO2)cc1 → CS[C@@H]1CC=CC=C1[C@H]1CO1: 0.44
O=CC1CO1.c1cc[nH]c1 → O=C[C@@H]1O[C@@H]1[C@H]1C=CCN1: 0.03
C=CC(=C)C.O=C(O)CC1CO1 → C=C[C@@H](C)C[C@H](C(=O)O)[C@H]1CO1: -0.80